Easiest reactions found, calculated (electronic energies, gas phase; products apart; ±0.4 kcal/mol)

FC(F)(F)[SiH2]Cl
* F[SiH2]C(F)(F)Cl, barrier 31.7 kcal/mol, ΔE = -4.1 kcal/mol
* F.FC(F)=[SiH]Cl, barrier 77.3 kcal/mol, ΔE = 50.8 kcal/mol  (loss of hydrogen fluoride)